Easiest reactions found, calculated (gas phase, electronic energies; products apart, ions in contact)

Reactions of CN(OCS)C(F)CBr
1. CN(/C=C/Br)OCS.F; barrier 50.0 ± 0.6 kcal/mol; energy change 17.4 ± 0.6 kcal/mol
2. C=[SH+].CN([O-])C(F)CBr; barrier 55.9 ± 2.1 kcal/mol; energy change 53.8 ± 2.1 kcal/mol
3. C/N=C(\F)CBr.OCS; barrier 56.5 ± 2.1 kcal/mol; energy change -22.2 ± 0.6 kcal/mol
4. C=S.CN(O)C(F)CBr; barrier 65.9 ± 0.6 kcal/mol; energy change 20.4 ± 0.7 kcal/mol